Calculated barriers (gas phase, no zero-point energy; closed-shell steps only; from a machine-learned potential)

Nc1ccc(CCO)cc1
- C=C1C=CC(N)=CC1.C=O: barrier 63.3 ± 0.7 kcal/mol
- NC1=CC=C2CCOC2C1: barrier 82.6 ± 0.7 kcal/mol
- NC1=C[C@H]2OCC[C@@H]2C=C1: barrier 83.2 ± 0.8 kcal/mol
- N=C1C=CC(CCO)=CC1: barrier 83.7 ± 0.7 kcal/mol
- C=O.Cc1ccc(N)cc1: barrier 92.4 ± 0.7 kcal/mol

* * *

CC(O)CC(=O)O
- C=C(O)O.CC=O: barrier 46.2 ± 0.3 kcal/mol
- C=CC.O.O=C=O: barrier 55.6 ± 0.3 kcal/mol
- CC1CC(O)(O)O1: barrier 57.3 ± 0.3 kcal/mol
- C/C=C/C(=O)O.O: barrier 58.8 ± 0.3 kcal/mol
- C=C(O)O.C=CO: barrier 71.5 ± 0.3 kcal/mol
- C=CCC(=O)O.O: barrier 73.5 ± 0.3 kcal/mol
- CC(O)C=C(O)O: barrier 76.7 ± 0.3 kcal/mol
- CC(C)O.O=C=O: barrier 78.5 ± 0.3 kcal/mol
- CC(O)C=C=O.O: barrier 82.2 ± 0.3 kcal/mol
- CC(=O)O.CC=O: barrier 91.1 ± 0.3 kcal/mol